Dissociation: 4 computed examples (gas phase, no zero-point energy; machine-learned potential, ±3 kJ/mol)

(barrier; kJ/mol)
CN/C(N)=C(\NC)C(C)(F)Cl → CNC(=[NH2+])/C(NC)=C(/C)F.[Cl-]: 22
CN/C(N)=C(\NC)C(C)(F)Cl → CNC(=[NH2+])/C(NC)=C(\C)F.[Cl-]: 23
CC/C=C(\F)NC(N)Cl → CC/C=C(\F)NC=[NH2+].[Cl-]: 56
CN[C@](C)(Cl)C1=C(C)[C@@H](N)S1 → C/[NH+]=C(\C)C1=C(C)C(N)S1.[Cl-]: 75